Calculated reactions, lowest barriers found (gas phase, no zero-point energy; reactants and products apart; from a machine-learned potential, ±0.7 kcal/mol)

product, barrier, reaction energy (kcal/mol)

Reactions of C=[N+]=[N-].Cl[SiH2]c1ccco1
C[SiH](Cl)c1ccco1.N#N	15	-84
Cl[SiH2]C1=C[C@@H]2N=NC[C@@H]2O1	20	-21
Cl[SiH2][C@@]12CN=N[C@@H]1C=CO2	21	-19
Cl[SiH2][C@@]12N=NC[C@@H]1C=CO2	21	-18
Cl[SiH2]C1=C[C@@H]2CN=N[C@@H]2O1	24	-21
C#[N+][N-]C1C=C([SiH2]Cl)OC1	49	+22